Computed reactant, transition state and product (gas phase, electronic energies; from a machine-learned potential, ±0.02 eV)

CSCCCC(C)=O → C=C(C)O.C=CSC

Reactant (Å):
C 0.348 0.626 1.100
C 0.517 1.356 -0.235
C 0.588 0.424 -1.439
C -0.966 -0.115 1.198
C -2.226 0.715 1.203
O -1.012 -1.326 1.258
S 2.067 -0.629 -1.462
C 1.372 -2.219 -0.969
H 1.158 -0.088 1.239
H 0.389 1.356 1.911
H -0.303 2.062 -0.381
H 1.434 1.944 -0.192
H -0.284 -0.230 -1.496
H 0.610 1.014 -2.354
H -3.081 0.081 1.412
H -2.158 1.512 1.942
H -2.360 1.189 0.230
H 2.210 -2.909 -0.902
H 0.872 -2.158 -0.005
H 0.677 -2.580 -1.723

Transition state (Å), 2.55 eV above it:
C 0.248 0.860 1.517
C 0.758 1.348 -0.408
C 0.661 0.206 -1.222
C -0.958 0.261 1.210
C -2.281 0.940 1.349
O -0.918 -0.838 0.507
S 2.113 -0.787 -1.403
C 1.384 -2.435 -1.482
H 1.114 0.222 1.625
H 0.258 1.793 2.065
H 0.074 2.165 -0.597
H 1.727 1.653 -0.036
H -0.209 -0.589 -0.334
H -0.011 0.251 -2.074
H -2.959 0.315 1.929
H -2.187 1.906 1.841
H -2.729 1.073 0.363
H 2.206 -3.138 -1.599
H 0.838 -2.662 -0.570
H 0.724 -2.518 -2.343

Product (Å), at 1.23 eV:
C -0.107 1.541 2.039
C 1.589 1.425 -1.712
C 1.197 0.196 -2.062
C -0.928 0.585 1.597
C -2.154 0.110 2.294
O -0.739 -0.087 0.423
S 2.055 -1.257 -1.612
C 0.693 -2.439 -1.643
H 0.772 1.831 1.481
H -0.313 2.040 2.971
H 1.061 2.292 -2.080
H 2.454 1.584 -1.082
H 0.030 0.282 -0.030
H 0.324 0.049 -2.689
H -2.078 -0.958 2.494
H -2.296 0.640 3.231
H -3.027 0.264 1.660
H 1.131 -3.414 -1.450
H -0.036 -2.207 -0.872
H 0.225 -2.450 -2.624

Changing bonds at start, saddle and product (Å; atoms numbered as listed): C1-C2 1.53, 2.05, 4.12; C3-H13 1.09, 1.48, 2.35; O6-H13 3.05, 1.13, 0.97